Computed reactions, easiest found (gas phase, electronic energies; products apart; closed-shell steps only; from a machine-learned potential)

Start: C=C[C@@H]1COC(=O)[C@@H]1CCl
* C/C=C/COC(=O)/C=C/Cl, barrier 59.0 ± 0.7 kcal/mol, energy change +14.9 ± 0.7 kcal/mol
* C=CC1COC(=O)C1=C.Cl, barrier 61.4 ± 0.7 kcal/mol, energy change +17.0 ± 0.7 kcal/mol  (loss of hydrogen chloride)
* O=C1OC[C@H]2[C@@H](Cl)CC[C@@H]12, barrier 85.9 ± 2.1 kcal/mol, energy change -18.7 ± 0.7 kcal/mol
* C=C[C@H](C=O)[C@H](C=O)CCl, barrier 87.2 ± 0.7 kcal/mol, energy change +25.1 ± 0.7 kcal/mol
* C=CC(=C)C(CCl)C(=O)O, barrier 92.1 ± 0.7 kcal/mol, energy change +3.9 ± 0.7 kcal/mol